Computed reactions, easiest found (electronic energies, gas phase; products apart; closed-shell steps only; machine-learned potential)

From Cc1cc(Br)c(F)o1
- C=C=C/C(Br)=C(\O)F: barrier 2.96 ± 0.03 eV; ΔE = 1.40 ± 0.02 eV
- CC=C=C(Br)C(=O)F: barrier 3.03 ± 0.02 eV; ΔE = 0.48 ± 0.02 eV
- CC1=CC1(Br)C(=O)F: barrier 3.09 ± 0.09 eV; ΔE = 0.95 ± 0.03 eV
- C=C/C=C(/Br)C(=O)F: barrier 3.16 ± 0.02 eV; ΔE = -0.05 ± 0.02 eV
- C=C1C=C(Br)C(F)O1: barrier 3.58 ± 0.02 eV; ΔE = 0.19 ± 0.02 eV

* * *

From C/N=C1\CC(SC)O1
- C=CSC.CN=C=O: barrier 1.66 ± 0.02 eV; ΔE = -0.21 ± 0.02 eV
- C/N=C(\CC=S)OC: barrier 3.28 ± 0.03 eV; ΔE = 0.04 ± 0.02 eV
- CN=C=CC(O)SC: barrier 3.93 ± 0.02 eV; ΔE = 0.47 ± 0.02 eV